Lowest calculated barriers found (gas phase, no zero-point energy; products apart; ±3 kJ/mol)

C/N=C(\N)C(C)(C)C=N

| product | barrier (kJ/mol) | reaction energy (kJ/mol) | kind |
|---|---|---|---|
| CN1C(=N)C(C)(C)C1N | 190 | 12 |  |
| C/N=C1\NC(N)C1(C)C | 195 | 30 |  |
| CC(C)=C=N.CN[C]N | 356 | 242 |  |
| CC(C)C=N.CN=C=N | 425 | 103 |  |